Calculated reactions, lowest barriers found (electronic energies, gas phase; products apart; ±0.016 eV)

From O/C(F)=C\S
  F.O=C=CS   barrier 2.28 eV; reaction energy +0.49 eV